C=COC(C)=O with 9 partners: lowest calculated barriers found (electronic energies, gas phase; reactants and products apart; closed-shell steps only; from a machine-learned potential, ±0.6 kcal/mol)

| partner | products | barrier (kcal/mol) | reaction energy (kcal/mol) |
|---|---|---|---|
| nitrone | CC(=O)OC1CCN(C)O1 | 13.2 | -37.2 |
| boron trifluoride | C=COB(F)F.CC(=O)F | 26.0 | +9.3 |
| phosphaethene | CC(=O)CPCC=O | 26.1 | -30.5 |
| isoprene | CC(=O)OC1CCC=C(C)C1 | 27.1 | -46.7 |
| formic acid | CC(=O)OC(C)OC=O | 29.1 | -20.7 |
| acetic acid | CC(=O)OC(C)OC(C)=O | 34.0 | -21.0 |
| hydrazine | C=COC(C)(O)NN | 40.2 | -0.9 |
| hydroxylamine | C=COC(C)(O)ON | 41.9 | -4.0 |
| trimethylphosphine | C=COC(C)(O)CP(C)C | 81.2 | +2.6 |